Easiest calculated reactions found for N/C=C/O, by partner (gas phase, electronic energies; relative to separate molecules; products apart, ions in contact; closed-shell steps only; from a machine-learned potential)

| partner | products | barrier (kcal/mol) | reaction energy (kcal/mol) |
|---|---|---|---|
| ozone | [NH2+]=CC=O.[O-]OO | 3.5 ± 2.1 | -19.2 ± 2.1 |
| formic acid | NC(CO)OC=O | 17.6 ± 0.5 | -20.2 ± 0.5 |
| methyl vinyl ether | CO[C@H](C)[C@@H](N)C=O | 22.5 ± 0.6 | -32.8 ± 0.6 |
| vinyl alcohol | NC(CO)CC=O | 24.1 ± 0.5 | -30.9 ± 0.5 |
| 1-methoxybutadiene | C=CC[C@H](OC)[C@H](N)C=O | 27.7 ± 0.7 | -26.9 ± 0.7 |
| trimethylphosphine | C.CP(C)O/C=C/N | 71.5 ± 0.6 | -11.4 ± 0.6 |